Partners for NCOC(F)(F)F: lowest computed barriers found (gas phase, no zero-point energy; relative to separate molecules; products apart, ions in contact; closed-shell steps only; ±3 kJ/mol)

- 1-methoxybutadiene → CO/C=C\CCNCOC(F)(F)F (barrier 258 kJ/mol, reaction energy -58 kJ/mol)
- hydrogen cyanide → N=CNCOC(F)(F)F (barrier 243 kJ/mol, reaction energy -41 kJ/mol)
- 2-methoxybutadiene → C=C(CCNCOC(F)(F)F)OC (barrier 234 kJ/mol, reaction energy -67 kJ/mol)
- formic acid → OC(O)NCOC(F)(F)F (barrier 174 kJ/mol, reaction energy -2 kJ/mol)
- borane → BF.CN.O=C(F)F (barrier 69 kJ/mol, reaction energy -151 kJ/mol)
- methanethiol → CNCOC(F)(F)F.S (barrier 336 kJ/mol, reaction energy +15 kJ/mol)
- hydrogen bromide → C=[NH2+].OC(F)(F)F.[Br-] (barrier 39 kJ/mol, reaction energy -5 kJ/mol)
- hydroxyborane → FC(F)F.NCOBO (barrier 305 kJ/mol, reaction energy -140 kJ/mol)
- methylborane → CBOC(F)(F)F.CN (barrier 23 kJ/mol, reaction energy -183 kJ/mol)
- hydrogen fluoride → F.NCF.O=C(F)F (barrier 112 kJ/mol, reaction energy +40 kJ/mol)